Computed reactions and their energies (gas phase, electronic energies; products apart)

reaction, reaction energy (kJ/mol)
O=C(/C=C(\O)c1ccccc1)CF>>O=C(/C=C(\O)CF)c1ccccc1  2 ± 4
O=C(/C=C(\O)C1CCC1)C[N+](=O)[O-]>>O=C(/C=C(\O)C[N+](=O)[O-])C1CCC1  6 ± 4
O=C(/C=C(\O)C1CCC1)C[N+](=O)[O-]>>C=[N+]([O-])OC(=O)/C=C(\O)C1CCC1  48 ± 4
O=C(/C=C(\O)C1CCC1)C[N+](=O)[O-]>>C=[N+]([O-])O.O=C=C=C(O)C1CCC1  236 ± 4
O=C(/C=C(/O)c1ccc(F)cc1)CBr>>OC1=C2C=CC(F)=CC2OC(CBr)=C1  93 ± 4
O=C(/C=C(/O)c1ccc(F)cc1)CBr>>OC1=C2C=CC(F)=C[C@@H]2[C@@]2(CBr)O[C@@H]12  169 ± 4
C=C(C)/C(O)=C/C(C)=O>>C=C(C)C(=O)/C=C(/C)O  1 ± 2
C=C(C)/C(O)=C/C(C)=O>>C.C=C(C)C(=O)C=C=O  104 ± 2
C=C(C)/C(O)=C/C(C)=O>>CC(=O)C1C(=O)C1(C)C  115 ± 2
O=CCC(=O)/C=C(\O)C1CC1>>O=CC/C(O)=C/C(=O)C1CC1  -10 ± 2
O=CCC(=O)/C=C(\O)C1CC1>>CCC1O/C1=C\C(=O)CC=O  100 ± 2
C#C/C(O)=C\C(=O)CCN>>NCCC1=CC(O)=C=CO1  18 ± 3
C#C/C(O)=C\C(=O)CCN>>C#C/C(O)=C\C(=C)O.C=N  137 ± 3
C#C/C(O)=C\C(=O)CCN>>C#CC(=O)CC(=O)CCN  -20 ± 3
C#C/C(O)=C\C(=O)CCN>>C#C[C@@H](O)[C@@H]1NCCC1=O  -22 ± 3
C#C/C(O)=C\C(=O)CCN>>C=C1O/C1=C/C(=O)CCN  60 ± 3
COc1ccc(CC(=O)/C=C(/O)OC(F)(F)F)cc1>>COc1ccc(CC(=O)C=C=O)cc1.OC(F)(F)F  4 ± 6
CC(=O)OCC(=O)/C=C(\O)[SiH3]>>CC(=O)OC/C(O)=C/C(=O)[SiH3]  15 ± 3
CC(=O)/C=C(\O)B(O)O>>C/C(O)=C/C(=O)B(O)O  9 ± 3
CC(=O)/C=C(\O)B(O)O>>C.O=C=CC(=O)B(O)O  105 ± 3
CC(=O)/C=C(\O)B(O)O>>CC(O)=C=C(O)B(O)O  147 ± 3
CN(C)/C(O)=C/C(=O)CC(C)(C)C>>CN(C)C(=O)/C=C(\O)CC(C)(C)C  -19 ± 4
CN(C)/C(O)=C/C(=O)CC(C)(C)C>>CN(C)/C(O)=C/C(O)=C/C(C)(C)C  117 ± 4
CC(C)/C(O)=C/C(=O)Cc1ccco1>>CC(C)C(=O)/C=C(\O)Cc1ccco1  3 ± 2
O=C(/C=C(/O)CF)CBr>>OC1(CF)C=C(CBr)O1  109 ± 3
O=C(/C=C(/O)CF)CBr>>O=C(CF)CC(=O)CBr  -10 ± 3
O=C(/C=C(/O)CF)CBr>>OC(=C\Br)/C=C(/O)CF  45 ± 3
O=C(/C=C(/O)CF)CBr>>OC(=C=C(O)CBr)CF  126 ± 3
O=C(/C=C(/O)CF)CBr>>O=C(CBr)[C@@H]1[C@@H](O)[C@@H]1F  83 ± 3
O=C(/C=C(/O)CF)CBr>>CBr.O=C=C/C(O)=C/F  133 ± 3